[4+2] cycloaddition: 15 computed examples (gas phase, no zero-point energy; relative to separate molecules; closed-shell steps only; ±1 kcal/mol)

(barrier; kcal/mol)
O=C1C=C(c2ccc(Cl)cc2)C(=O)O1.c1ccoc1 | O=C1OC(=O)[C@H]2C1=C1C=CC(Cl)=C[C@H]1[C@@H]1C=CO[C@H]21 | 28
C=CC(=C)C.CS(=O)C1=CC(=O)OC1=O | CC1=CCC2C(=O)OC(=O)C2(S(C)=O)C1 | 11
C1=CCC=C1.O=C1C=C([SiH3])C(=O)O1 | O=C1C=C([SiH3])[C@]2(O1)O[C@@H]1C=C[C@H]2C1 | 24
C#CC(=N)OC.FC1=C[C@H]2N[C@@H]12 | COC1=C=C[C@@H]2[C@H]3N[C@H]3[C@]2(F)N1 | 26
C=P.O=C1C=C(S)C(=O)O1 | O=C1OC2=CC1(S)PCO2 | 49
C1=CCC=C1.O=C1C=C(c2cccs2)C(=O)O1 | O=C1OC(=O)[C@H]2C1=C1SC=C[C@H]1[C@@H]1CC=C[C@H]21 | 22
C#N.O=CC1=CC(=O)OC1=O | O=C1OC(=O)C2N=COC=C12 | 24
C#CC1=CC(=O)OC1=O.C#N | O=C1OC(=O)C2C=NC=C=C12 | 36
C=CO.CS(=O)(=O)C1=CC(=O)OC1=O | CS1(=O)=C2C(=O)OC(=O)C2CC(O)O1 | 13
C=CN(C)C.NC1=CC(=O)OC1=O | CN(C)[C@H]1C[C@@]2(N)C=C(OC2=O)O1 | 55
C=CC=C.O=C1C=C(C(F)F)C(=O)O1 | O=C1OC(=O)[C@]2(C(F)F)CC=CC[C@H]12 | 15
CC(=O)CC1=CC(=O)OC1=O.c1ccncc1 | CC(=O)C[C@]12C(=O)OC(=O)[C@H]1[C@H]1C=C[C@@H]2N=C1 | 24
C=CC(=C)OC.CS(=O)(=O)C1=CC(=O)OC1=O | C=C(OC)C1COS(C)(=O)=C2C(=O)OC(=O)C21 | 33
C=P.C[Si](C)(C)C1=CC(=O)OC1=O | C[Si](C)(C)C12C=C(OPC1)OC2=O | 41
C#N.O=C1C=C(c2ccccc2)C(=O)O1 | O=C1OC2=C(c3ccccc3)C1N=CO2 | 70